Isomers, calculated energies in kcal/mol (electronic energies, gas phase; best shapes found; ±0.7 kcal/mol)

COC(CNC(C)=O)OC  0.0
COC(C/N=C(\C)O)OC  14.4
C=C(O)NCC(OC)OC  27.1